Computed reactions, easiest found (gas phase, electronic energies; relative to separate molecules; products apart, ions in contact; from a machine-learned potential)

C=C(F)C(C)C(=N)O
  C=C(F)C(C)C(N)=O   Ea = 1.54 ± 0.02 eV   ΔE -0.52 ± 0.02 eV  ([1,3] hydrogen shift)
  C/C=C(\C)F.N=C=O   Ea = 1.99 ± 0.02 eV   ΔE 0.11 ± 0.02 eV  (loss of isocyanic acid)
  C#CC(C)C(=N)O.F   Ea = 3.31 ± 0.02 eV   ΔE 1.16 ± 0.02 eV  (loss of hydrogen fluoride)
  C=C=C(C)C(=N)O.F   Ea = 3.33 ± 0.02 eV   ΔE 1.01 ± 0.02 eV  (loss of hydrogen fluoride)
  C=C(F)CC.N=C=O   Ea = 3.65 ± 0.02 eV   ΔE 0.15 ± 0.02 eV  (loss of isocyanic acid)

---

CC(=S)CC=O.N/N=C(\N)CCl
  C=C([S-])CC=O.NNC(=[NH2+])CCl   Ea = 0.95 ± 0.04 eV   ΔE 0.63 ± 0.04 eV  (hydrogen transfer between molecules)

---

C/N=C/C(=S)CC(C)=O
  CNC1OC(C)=CC1=S   Ea = 1.43 ± 0.03 eV   ΔE -0.28 ± 0.03 eV
  CN1C2[C-]3CC1(C)O[S+]32   Ea = 1.84 ± 0.03 eV   ΔE 1.81 ± 0.03 eV
  C/N=C/C(=S)/C=C(\C)O   Ea = 2.45 ± 0.03 eV   ΔE 0.21 ± 0.03 eV  ([1,3] hydrogen shift)
  CN=C=C(S)CC(C)=O   Ea = 2.83 ± 0.09 eV   ΔE 0.60 ± 0.03 eV  ([1,3] hydrogen shift)
  C=C(O)CC(=S)/C=N/C   Ea = 3.06 ± 0.03 eV   ΔE 0.50 ± 0.03 eV  ([1,3] hydrogen shift)
  C/N=C/C1=CC(C)OS1   Ea = 3.27 ± 0.09 eV   ΔE 0.85 ± 0.03 eV
  CN=C=C1CC(C)OS1   Ea = 3.44 ± 0.03 eV   ΔE 1.24 ± 0.03 eV